Loss of nitrogen, calculated (electronic energies, gas phase; closed-shell steps only)

(barrier; kJ/mol)
CC#CC(C)(N=N)OC | CC=C=C(C)OC.N#N | 54 ± 3
CO/C(=C(/S)N=N)C(C)CO | CO/C(=[C-]/[SH2+])C(C)CO.N#N | 140 ± 3
C=C(Cl)C(O)(CCC)/N=N/C | CCC/C(O)=C(\Cl)CC.N#N | 200 ± 9
C/C=C1/COCN=N1 | CC=C1COC1.N#N | 224 ± 9
C=C/N=N\N | C=CN.N#N | 243 ± 1
CCNCCN=N | CCNCC.N#N | 290 ± 9